Isomers by computed energy, kcal/mol (gas phase, electronic energies; best shapes found; ±0.6 kcal/mol)

| isomer | energy |
|---|---|
| C[C@H](Br)[Si@@](C)(O)CN | 0.0 |
| C[NH2+][Si@](C)([O-])[C@H](C)Br | 5.8 |
| CC[Br+][Si](C)([O-])CN | 33.1 |